Isomers, calculated energies in kJ/mol (electronic energies, gas phase; best shapes found; ±3 kJ/mol)

isomer,energy
CCCC(=O)NCOC=O,0
CCO/C(C)=N\COC=O,114
C=C(NCOC=O)OCC,131
C=C(OCC)N1COC1O,237

isomer,energy
O=C[C@]1(O)CN=N[C@H]1O,0
N=NCC(O)(C=O)C=O,67
N#[N+][CH-]C(O)(C=O)CO,75

isomer,energy
CC(C)C(=O)CBr,0
CC(C)C(Br)C=O,15
CC(C)[C@H]1O[C@@H]1Br,100

isomer,energy
C=C[C@@]12CN=C(C)O[C@@H](N1)N2,0
C=CC(=N)/N=C/OC(C)N=C,12
C=CC1=N[C@H](O[C@@H](C)N=C)N1,85